Calculated relative energies of isomers, kJ/mol (gas phase, electronic energies; best shapes found)

| isomer | energy |
|---|---|
| COC(=O)C(CO)CC(=O)O | 0 |
| COC(=O)C1COC(O)(O)C1 | 25 ± 2 |
| CO[C@]1(O)OC(=O)C[C@H]1CO | 48 ± 2 |
| COC(=O)C(C=C(O)O)CO | 94 ± 2 |
| CO[C@]1(O)OC[C@H]1CC(=O)O | 108 ± 2 |
| CO[C@]1(O)OC(O)=C[C@H]1CO | 147 ± 2 |

| isomer | energy |
|---|---|
| O=C/C(S)=C1C=C\1O | 0 |
| O[C]c1[cH-][o+]cc1S | 4 ± 2 |
| O=C1C2=C(S)COC12 | 70 ± 2 |
| OC1=C2C(S)=COC12 | 98 ± 2 |

| isomer | energy |
|---|---|
| C/C=C1/CC(CO)CC1=O | 0 |
| CC(=O)CC1CC=COC1 | 12 ± 2 |
| C#CC[C@H]1CO[C@](C)(O)C1 | 106 ± 2 |
| C#CCC(CO)CC(C)=O | 123 ± 2 |
| C#CCC(/C=C(/C)O)CO | 165 ± 2 |
| C[C@]1(O)C=C=C[C@H](CO)C1 | 213 ± 2 |

| isomer | energy |
|---|---|
| O=CNC(Cl)Cl | 0 |
| O/C=N/C(Cl)Cl | 45 ± 2 |
| N=COC(Cl)Cl | 70 ± 2 |

| isomer | energy |
|---|---|
| OCCCCc1ccccc1 | 0 |
| C1=C[C@H]2CCCCO[C@@H]2C=C1 | 110 ± 2 |
| OCCCCC1=C=CC=CC1 | 319 ± 2 |

| isomer | energy |
|---|---|
| C=C/N=C(Br)/N=C(/C)O | 0 |
| C=CN/C(Br)=N\C(C)=O | 7 ± 3 |
| CC1=N[C@]2(Br)C[C@@H](N2)O1 | 47 ± 3 |
| C=CO/C(C)=N\C(=N)Br | 78 ± 3 |

| isomer | energy |
|---|---|
| C=C1C(=O)COC1C | 0 |
| C#CC1(O)CCOC1 | 132 ± 1 |
| C#CC(=O)COCC | 157 ± 1 |
| OC1=C=CCCOC1 | 167 ± 1 |
| C#C/C(O)=C\OCC | 189 ± 1 |

| isomer | energy |
|---|---|
| C[C@@H]1CCS[C@H](CO)[Si@]1(N)F | 0 |
| CC[Si@@](N)(F)[C@H]1CO[C@H](C)S1 | 13 ± 3 |
| CC[Si@@](N)(F)[C@H]1CO[C@@H](C)S1 | 16 ± 3 |
| CC[Si@@](N)(F)[C@H]1COCCS1 | 23 ± 3 |
| C=CS[C@H](CO)[Si@](N)(F)CC | 74 ± 3 |
| C=CSC[C@H](O)[Si@](N)(F)CC | 84 ± 3 |

| isomer | energy |
|---|---|
| Br[C@H]1C=C[C@@]2(C1)NS[SiH2]O2 | 0 |
| CC(=N)C(/C=C\Br)O[SiH]=S | 36 ± 3 |
| BrC[C@H]1CC2=NS[SiH2]O[C@H]21 | 68 ± 3 |
| CC1=NS[SiH2]OC1/C=C\Br | 69 ± 3 |
| C=C1NS[SiH2]OC1/C=C\Br | 103 ± 3 |
| C=C(/C=C/CBr)NS[SiH]=O | 134 ± 3 |
| C=C(C=C=CBr)NS[SiH2]O | 150 ± 3 |
| C=C1N=S2[SiH2]OC1C2CBr | 189 ± 3 |
| C=C(N=S)C(/C=C\Br)O[SiH3] | 311 ± 9 |

| isomer | energy |
|---|---|
| C=C1C=C(C)C(C)N1C | 0 |
| C/C=C(\C)CC=C=NC | 114 ± 3 |
| C#CN(C)C(C)C(=C)C | 190 ± 3 |